Retro-[4+2] cycloaddition, calculated barrier and reaction energy (gas phase, electronic energies; products apart; closed-shell steps only)

(barrier, reaction energy; kcal/mol)
OC1=C2COCC1CCNO2 | C=C1ONCCC=C1O.C=O | 36.5 ± 0.8 | -2.5 ± 0.8
CC1=CCC(C)(C)CC1F | C=C(C)C.C=C/C(C)=C/F | 70.1 ± 0.7 | 44.2 ± 0.7
O=C1OC2N=NP1O2 | O=C=O.c1nnpo1 | 19.6 ± 0.6 | -33.9 ± 0.6
CN[Si@@H](N)[C@H]1C=COC[C@H]1C | C=CC.CN[SiH](N)/C=C\C=O | 53.4 ± 0.8 | 27.2 ± 0.8
CC1=C=CN[C@@H](N)[C@@H]1[SiH3] | CC#CC=N.N/C=C/[SiH3] | 36.5 ± 0.6 | 7.9 ± 0.7
S=C=NC1=CCCOC1 | C=CC(=C)N=C=S.C=O | 55.1 ± 0.7 | 29.3 ± 0.6
CC1=NOC(=O)SC1 | C=C(C)N=O.O=C=S | 47.3 ± 0.6 | 19.9 ± 0.6
CN1CSCOO1 | C=O.C[N+](=O)C[S-] | 8.6 ± 0.5 | -0.6 ± 0.5
CC1CNCC(N)=N1 | C=C(N)/N=C/C.C=N | 61.1 ± 0.6 | 40.7 ± 0.6
CCN1OC=CCC1(Cl)Br | C=CC=O.CC/N=C(\Cl)Br | 30.2 ± 2.1 | -9.4 ± 0.7
S=CC1=C(Cl)OCOC1 | C=C(C=S)C(=O)Cl.C=O | 32.4 ± 0.6 | 15.3 ± 0.6